Lowest calculated barriers found (gas phase, no zero-point energy; relative to separate molecules; ±0.7 kcal/mol)

# CC(=C=O)c1cccs1.[SiH4]
- CC([SiH3])(C=O)c1cccs1: activation energy 24.9 kcal/mol; ΔE -28.3 kcal/mol
- C/C(C=O)=C1\SC=CC1[SiH3]: activation energy 26.9 kcal/mol; ΔE -18.7 kcal/mol
- C/C(C(=O)[SiH3])=C1/CC=CS1: activation energy 39.0 kcal/mol; ΔE -12.6 kcal/mol
- CC(=C=O)C1([SiH3])C=CCS1: activation energy 43.2 kcal/mol; ΔE -6.6 kcal/mol
- CC(=C=O)[C@H]1C=C[C@H]([SiH3])S1: activation energy 44.3 kcal/mol; ΔE -7.9 kcal/mol
- C/C(C(=O)[SiH3])=C1\CC=CS1: activation energy 56.0 kcal/mol; ΔE -12.9 kcal/mol

# O=C=CCc1cccs1.[SiH4]
- O=CC([SiH3])Cc1cccs1: activation energy 27.3 kcal/mol; ΔE -31.6 kcal/mol
- [SiH3]O/C=C/Cc1cccs1: activation energy 30.3 kcal/mol; ΔE -42.9 kcal/mol
- O=C=CCC1([SiH3])C=CCS1: activation energy 43.6 kcal/mol; ΔE -9.2 kcal/mol

# CC(=C=O)CC#N.[SiH4]
- C/C(=C\O[SiH3])CC#N: activation energy 26.8 kcal/mol; ΔE -46.8 kcal/mol
- CC([SiH3])(C=O)CC#N: activation energy 27.9 kcal/mol; ΔE -31.4 kcal/mol
- CC([C]O[SiH3])CC#N: activation energy 40.6 kcal/mol; ΔE +7.4 kcal/mol
- CC(=C=O)C/C=N/[SiH3]: activation energy 49.9 kcal/mol; ΔE -20.9 kcal/mol